Calculated reaction energies (gas phase, electronic energies; reactants and products apart; closed-shell steps only)

**C=[N+](C)[O-].c1ccc(CC2CO2)cc1**

| product | reaction energy (eV) |
|---|---|
| CN(O)C[C@H](c1ccccc1)[C@@H]1CO1 | -0.86 ± 0.04 |
| CN1COC(Cc2ccccc2)CO1 | -1.73 ± 0.04 |
| [CH]N(C)OC(CO)Cc1ccccc1 | 0.04 ± 0.04 |
| CN1CCOC(Cc2ccccc2)O1 | -1.96 ± 0.04 |

**C#CO[C@H]1SC[C@@H]1N**

| product | reaction energy (eV) |
|---|---|
| C=C=O.NC1=CSC1 | -0.72 ± 0.02 |
| N[C@H]1CS[C@H]1C=C=O | -1.69 ± 0.02 |

**Cl.[SiH3]C1CO1**

| product | reaction energy (eV) |
|---|---|
| OCC([SiH3])Cl | -1.41 ± 0.02 |
| OC([SiH3])CCl | -1.33 ± 0.02 |
| Cl[SiH2]C1CO1.[H][H] | -0.86 ± 0.02 |
| C1CO1.[SiH3]Cl | -1.07 ± 0.02 |
| [SiH3]COCCl | -0.95 ± 0.02 |

**CO[C@H]1O[C@H]1C**

| product | reaction energy (eV) |
|---|---|
| COCC(C)=O | -0.81 ± 0.01 |
| C=CC(O)OC | -0.44 ± 0.01 |
| CCC(=O)OC | -1.79 ± 0.01 |

**C#C/C(C)=C(\N)C(N)=O**

| product | reaction energy (eV) |
|---|---|
| C#CC(=C)/C(N)=C(/N)O | 1.16 ± 0.03 |
| C=C=C(C)C(=N)C(N)=O | -0.03 ± 0.03 |
| C#C/C(C)=C(\N)C(=N)O | 0.55 ± 0.03 |
| C=C=C(C)C(=[NH2+])C(=N)[O-] | 1.08 ± 0.03 |
| C#C/C(C)=C\N.N=C=O | 0.73 ± 0.03 |

**C=C1OCC(=O)N1O**

| product | reaction energy (eV) |
|---|---|
| O=C1CO/C(=N/O)C1 | -0.12 ± 0.02 |
| Cc1occ([O-])[n+]1O | 0.37 ± 0.02 |
| C=C=O.O/N=C1/CO1 | 2.54 ± 0.03 |